Calculated barriers (gas phase, electronic energies; relative to the pair in contact; machine-learned potential, ±0.03 eV)

Reactions of O.[C-]#Cc1ccccn1
* OC=C=C1C=CC=C[N-]1, barrier 1.27 eV

---

Reactions of C=[N+]([O-])[O-].O/C=C/C(F)(F)F
* C[N+](=O)[O-].[O-]/C=C/C(F)(F)F, barrier 0.05 eV